Calculated barriers (gas phase, electronic energies; from a machine-learned potential)

Start: NC(O)N1CCC1=C=S
- NC=O.S=CC1=NCC1: barrier 33.0 ± 2.1 kcal/mol
- NC=O.S=C=C1CCN1: barrier 40.6 ± 0.6 kcal/mol
- N.O=CN1CCC1=C=S: barrier 40.8 ± 0.6 kcal/mol
- N=CN1CCC1=C=S.O: barrier 44.7 ± 0.7 kcal/mol
- N/C(O)=N\CCC#CS: barrier 47.8 ± 0.6 kcal/mol
- N[C@@H]1OC(=S)[C@H]2CCN12: barrier 66.7 ± 0.6 kcal/mol